Loss of hydrogen: 6 computed examples (electronic energies, gas phase; products apart; closed-shell steps only; ±0.5 kcal/mol)

reaction energy, barrier in kcal/mol
SCC1=CCON1>>SCc1ccon1.[H][H]  -1  53
COCC(N)O>>COCC(N)=O.[H][H]  +9  84
CC[C@@H]1CC[C@@H](S)S1>>CC[C@@H]1C[C@@H](C=S)S1.[H][H]  +49  91
O[C@@H]1C[C@H]1S>>O=C1CC1S.[H][H]  +38  98
NCCCCl>>N=CCCCl.[H][H]  +30  106
CC(N)Cl>>CC(=N)Cl.[H][H]  +29  108